Computed reactant, transition state and product (gas phase, electronic energies; machine-learned potential, ±1.8 kJ/mol)

O=C(F)SSF → O=C(SF)SF

Start (Å)
O 1.60 -0.15 0.25
C 0.82 0.62 -0.18
F 1.17 1.71 -0.87
S -0.97 0.62 -0.07
S -1.31 -0.99 1.02
F -1.38 -2.18 -0.07

Saddle point (Å), 206 kJ/mol above the start
O 1.91 -0.25 0.35
C 0.87 0.16 0.13
F 0.56 1.94 -1.04
S -0.62 0.75 -0.20
S -1.32 -0.92 0.98
F -1.47 -2.07 -0.15

Product (Å), 125 kJ/mol from the start
O 1.37 -0.53 -0.39
C 0.28 -0.16 -0.08
F 0.56 2.39 -0.56
S -0.61 1.30 -0.47
S -0.95 -0.91 0.93
F -0.72 -2.47 0.63

Bond lengths, start to saddle to product (Å; atoms in order): C2–F3 1.34, 2.16, 2.61; S4–S5 1.98, 2.16, 2.64; C2–S5 2.93, 2.59, 1.76; F3–S4 2.53, 1.88, 1.60